Calculated start, saddle point and product (gas phase, electronic energies; ±0.5 kcal/mol)

CN1CC(S)C=C1C=O → C[N+]1=C(C=O)CC([S-])C1 ([1,3] hydrogen shift)

18
reactant, positions in Å
C -0.8 1.9 0.0
N -0.4 0.5 -0.3
C -1.3 -0.5 0.2
C -0.4 -1.8 0.3
S -0.5 -2.8 -1.2
C 0.9 -1.2 0.5
C 0.9 0.1 0.1
C 2.1 1.0 -0.1
O 3.2 0.7 0.4
H -1.8 2.0 -0.4
H -0.8 2.1 1.1
H -0.2 2.6 -0.5
H -2.2 -0.6 -0.4
H -1.6 -0.2 1.3
H -0.7 -2.4 1.1
H -0.1 -1.8 -2.1
H 1.8 -1.7 0.7
H 1.9 1.9 -0.7

18
transition state, 37.1 kcal/mol above the reactant
C -0.9 1.8 -0.3
N -0.4 0.5 0.0
C -1.3 -0.5 0.5
C -0.5 -1.8 0.4
S -0.6 -2.6 -1.2
C 0.9 -1.3 0.2
C 0.8 0.1 0.1
C 2.0 1.0 -0.2
O 3.1 0.6 -0.4
H -1.8 1.7 -0.9
H -1.2 2.5 0.5
H -0.2 2.4 -1.0
H -2.2 -0.6 -0.1
H -1.7 -0.3 1.5
H -0.7 -2.5 1.2
H 0.9 -1.7 -1.0
H 1.8 -1.7 0.7
H 1.8 2.1 -0.1

18
product, 27.6 kcal/mol relative to the reactant
C -1.0 1.8 -0.2
N -0.4 0.6 0.2
C -1.2 -0.5 0.7
C -0.4 -1.8 0.3
S -0.9 -2.3 -1.3
C 1.0 -1.3 0.3
C 0.8 0.2 -0.1
C 1.8 0.9 -0.8
O 2.9 0.5 -1.1
H -1.5 1.6 -1.2
H -1.7 2.1 0.5
H -0.3 2.6 -0.4
H -2.2 -0.4 0.3
H -1.3 -0.4 1.8
H -0.6 -2.5 1.1
H 1.7 -1.8 -0.4
H 1.5 -1.3 1.3
H 1.6 2.0 -1.1

Changing bonds at start, saddle and product (Å; atoms numbered as listed): S5-H16 1.34, 1.74, 2.79; C6-H16 2.80, 1.31, 1.09


C[C@H]1O[C@H]2O[C@H]2S1 → C[C@H]1O[C@@H](C=O)S1

13
reactant, positions in Å
C 1.3 0.6 -1.1
C 0.2 1.0 -0.0
O -1.1 0.6 -0.4
C -1.4 -0.7 0.2
O -0.4 -1.7 0.1
C -0.6 -1.0 1.3
S 0.6 0.3 1.6
H 0.9 1.0 -2.0
H 1.3 -0.4 -1.2
H 2.2 1.1 -0.8
H 0.2 2.1 0.1
H -2.4 -0.9 0.1
H -0.9 -1.6 2.2

13
transition state, 37.3 kcal/mol above the reactant
C 1.3 0.7 -1.0
C 0.2 1.0 -0.0
O -1.1 0.6 -0.4
C -1.5 -0.4 0.4
O 0.0 -2.1 -0.0
C -0.6 -1.4 0.9
S 0.5 0.4 1.7
H 1.0 1.0 -2.0
H 1.4 -0.4 -1.0
H 2.2 1.1 -0.7
H 0.1 2.1 0.0
H -2.6 -0.5 0.5
H -0.8 -1.9 1.9

13
product, 2.7 kcal/mol relative to the reactant
C 1.4 0.8 -0.9
C 0.1 1.2 -0.1
O -1.0 0.4 -0.5
C -1.2 -0.3 0.7
O -0.4 -2.3 -0.4
C -0.8 -1.8 0.6
S 0.1 0.6 1.6
H 1.2 1.1 -2.0
H 1.5 -0.3 -0.9
H 2.2 1.3 -0.6
H -0.1 2.2 -0.2
H -2.2 -0.2 1.1
H -0.9 -2.3 1.5

Changing bonds at start, saddle and product (Å; atoms numbered as listed): C4-O5 1.42, 2.31, 2.40; C6-S7 1.77, 2.26, 2.74; C4-S7 2.64, 2.45, 1.84


C=C/C=C/OCCC → CCCOC1C=CC1 (ring closure (ring of 4))

20
reactant, positions in Å
C -2.0 -2.7 2.2
C -0.8 -2.8 1.7
C 0.1 -1.7 1.2
C -0.5 -0.7 0.5
O 0.3 0.4 0.1
C -0.3 1.1 -1.0
C 0.6 2.3 -1.3
C 2.0 1.9 -1.6
H -2.4 -1.7 2.4
H -2.6 -3.5 2.6
H -0.3 -3.8 1.7
H 1.1 -1.8 1.3
H -1.5 -0.7 0.3
H -0.3 0.4 -1.9
H -1.3 1.3 -0.8
H 0.6 2.9 -0.4
H 0.1 2.9 -2.1
H 2.6 2.8 -1.8
H 2.5 1.4 -0.8
H 2.0 1.3 -2.5

20
transition state, 36.3 kcal/mol above the reactant
C -1.5 -2.0 1.8
C -0.3 -2.9 1.7
C 0.5 -2.2 0.9
C -0.3 -1.2 0.3
O 0.2 0.1 0.1
C -0.5 0.9 -0.9
C 0.1 2.2 -1.0
C 1.6 2.2 -1.3
H -1.3 -1.0 2.4
H -2.5 -2.3 1.9
H -0.3 -3.9 2.0
H 1.6 -2.3 0.8
H -1.0 -1.5 -0.4
H -0.4 0.3 -1.8
H -1.5 0.9 -0.6
H 0.0 2.7 0.0
H -0.4 2.8 -1.7
H 2.0 3.2 -1.4
H 2.2 1.6 -0.6
H 1.8 1.7 -2.3

20
product, 9.9 kcal/mol relative to the reactant
C -1.3 -1.7 1.2
C -0.2 -2.7 1.7
C 0.7 -2.4 0.9
C -0.2 -1.4 0.1
O 0.4 -0.1 0.1
C -0.5 0.8 -0.6
C 0.1 2.2 -0.6
C 1.4 2.3 -1.3
H -1.5 -0.9 1.8
H -2.2 -2.1 0.8
H -0.3 -3.4 2.5
H 1.7 -2.7 0.7
H -0.4 -1.7 -0.9
H -0.7 0.5 -1.6
H -1.5 0.8 -0.1
H 0.2 2.5 0.5
H -0.7 2.9 -1.0
H 1.8 3.3 -1.2
H 2.1 1.6 -0.8
H 1.3 2.0 -2.3

Changing bonds at start, saddle and product (Å; atoms numbered as listed): C1-C4 3.03, 2.12, 1.57